Loss of carbon dioxide: 4 computed examples (gas phase, no zero-point energy; closed-shell steps only; machine-learned potential, ±0.6 kcal/mol)

barrier in kcal/mol
O=C(O)CC1=CC(O)O1>>C=C1CC(O)O1.O=C=O  30
CS[C@H]1CC[C@@H](CC(=O)O)CC1>>CS[C@H]1CC[C@@H](C)CC1.O=C=O  78
O=C(O)[C@H]1CC[C@H](c2ccc(Cl)cc2)CC1>>Clc1ccc(C2CCCCC2)cc1.O=C=O  78
O=C(O)[C@H]1CC[C@H](O)CC1>>O=C=O.OC1CCCCC1  84